Isomers, calculated energies in kJ/mol (gas phase, no zero-point energy; best shapes found)

isomer,energy
C/C=N/C(C)(N)C=O,0
C=CNC(O)C(C)=N,21 ± 2
C=CNC(C)(N)C=O,26 ± 2
C[C@@H]1N[C@@](C)(C=O)N1,51 ± 2
C/C(N)=C\OCC=N,81 ± 2
C=C[N-]C(C)([NH3+])C=O,193 ± 2

isomer,energy
CCC/C(=N\C)C(O)Cl,0
CCC/C(CCl)=[N+](\C)[O-],161 ± 3
CCC/C(=C/Cl)N(C)O,190 ± 3

isomer,energy
C=C/C(=C/C)C(C)(C)CC,0
C=CC(C=C)C(C)(C)CC,1 ± 2
CCC(C)(C)[C@@H]1[C@H]2CC[C@H]21,40 ± 2
C=C1[C@H](C)[C@H]1C(C)(C)CC,47 ± 2

isomer,energy
C[C@H]1P2BCN[C@@]1(Cl)C=C2O,0
CC1P=[BH-][NH+](C)C1(Cl)C=C=O,24 ± 3
C[C@H]1PBCN[C@@]1(Cl)C=C=O,32 ± 3
CC(PBC=N)/C(Cl)=C\C=O,98 ± 3

isomer,energy
O=C1CNCNC(=O)C(O)C1,0
O=C1C[C@H](O)[C@@]2(O)NCN[C@@H]12,29 ± 3
NCN[C@H]1C(=O)C[C@H](O)C1=O,59 ± 3
O=C1CNC/N=C(/O)C(O)C1,63 ± 3

isomer,energy
CCc1cn(N)c(C)n1,0
C=C1N=C(CC)CN1N,87 ± 3
CC1=NC2(CC2)CN1N,115 ± 3
CCC12CN(N1)C(C)=N2,215 ± 3
C=C1[N-]/C(=C\C)C[NH+]1N,250 ± 3

isomer,energy
CC1CON=C1CN,0
CNC1=NOCC1C,1 ± 2
C[C@H]1CON[C@]12CN2,109 ± 2